Loss of methylamine: 8 computed examples (gas phase, no zero-point energy; products apart; closed-shell steps only; from a machine-learned potential, ±0.02 eV)

(reaction energy, barrier; eV)
CNC(C)(O)N=C=O>>CC(=O)N=C=O.CN  0.29  1.57
CNC(NS)C(C)(C)C>>CC(C)(C)/C=N/S.CN  0.51  1.97
CNN(C)CC(=N)F>>C/N=C/C(=N)F.CN  -0.23  2.37
CNC(C)C(C)(C)S>>CC1SC1(C)C.CN  0.58  2.42
CN[C@@H](N)[C@H](C)N>>CC(N)C=N.CN  0.73  2.47
C=CC#CN(C)NC>>C=CC#CN=C.CN  -0.13  3.03
CNC(C)C(C)(C)S>>C=CC(C)(C)S.CN  0.88  3.16
CCC(C)(CN)N(C)C>>C/C=C(\C)N(C)C.CN  0.74  4.02